[R]C1COC(=O)C1: computed barriers against R (gas phase, no zero-point energy; closed-shell steps only; lowest routes found; machine-learned potential, ±0.5 kcal/mol)

R = acetoxy: CC(=O)OC1COC(=O)C1 → CC(=O)OC(C=O)CC=O

barrier, kcal/mol
O=C1CC(C(=O)O)CO1 → O=CCC(C=O)C(=O)O: 80.1
O=C1CC(S)CO1 → O=CCC(S)C=O: 80.6
C#CCC1COC(=O)C1 → C#CCC(C=O)CC=O: 81.6
O=C1CC(F)CO1 → O=CCC(F)C=O: 81.8
NCC1COC(=O)C1 → NCC(C=O)CC=O: 81.7
O=C1CC(CCO)CO1 → O=CCC(C=O)CCO: 82.0
O=C1CC(Br)CO1 → O=CCC(Br)C=O: 80.0
CC(=O)NC1COC(=O)C1 → CC(=O)NC(C=O)CC=O: 82.8
CN(C)C1COC(=O)C1 → CN(C)C(C=O)CC=O: 84.5
C=CCC1COC(=O)C1 → C=CCC(C=O)CC=O: 82.2
NC1COC(=O)C1 → NC(C=O)CC=O: 85.4
CC(=O)OC1COC(=O)C1 → CC(=O)OC(C=O)CC=O: 84.9
O=C1CC(B(O)O)CO1 → O=CCC(C=O)B(O)O: 81.1
O=C1CC(Cl)CO1 → O=CCC(Cl)C=O: 80.2
NC(=O)C1COC(=O)C1 → NC(=O)C(C=O)CC=O: 78.8